Easiest reactions found, calculated (gas phase, no zero-point energy; machine-learned potential)

product, barrier, reaction energy (kcal/mol)

C=CC/C=C(\C=O)OC
COC1=COC[C@@H]2C[C@H]12	41 ± 1	4 ± 1
C=CO/C=C(\C=C)OC	56 ± 2	15 ± 1  ([1,5] shift of a group)
C=C[C@@H]1C[C@]1(C=O)OC	56 ± 1	5 ± 1
C=C1CC1/C(=C\O)OC	65 ± 1	26 ± 1
C=CCC(C)C(=O)C=O	73 ± 1	-20 ± 1  ([1,3] shift of a group)